Loss of methanethiol, calculated (gas phase, electronic energies; products apart; closed-shell steps only; ±1.9 kJ/mol)

barrier, reaction energy in kJ/mol
CCOC(C)(Cl)SC>>C=C(Cl)OCC.CS  279  103
CCC[Si](O)(CS)OC>>CCC[Si](=O)OC.CS  277  160
CSC(O)S>>CS.OC=S  151  36
N=C(CS)OCB(O)O>>CS.N#COCB(O)O  468  112
CSC(O)S>>CS.O=CS  191  32
COC(O)S>>CS.O=CO  310  -45